[4+2] cycloaddition, calculated barrier (gas phase, no zero-point energy; relative to separate molecules; from a machine-learned potential, ±0.9 kcal/mol)

barrier in kcal/mol
C#CCC(=O)F.C1=CCC=C1 | O=C(F)CC1=C[C@@H]2C=C[C@H]1C2 | 21.0
Cc1coc(Cl)n1.FC1=CN=NC1 | C[C@@]12N=C(Cl)O[C@@H]1[C@]1(F)C=NN2C1 | 23.3
Brc1ccncn1.C=C=CCCP | C=C1[C@@H]2N=C[C@@H](C(Br)=N2)[C@@H]1CCP | 24.7
C=CC(=C)C.CC#CCC(=O)F | CC1=CCC(C)=C(CC(=O)F)C1 | 26.5
C=CC(=C)C.O=C(F)CC(F)F | CC1=CCOC(F)(CC(F)F)C1 | 29.9
C=CC=C.O=C(F)Cc1cccs1 | O=C(F)C[C@@]12CC=CC[C@@H]1C=CS2 | 30.7
C=CC(=C)C.O=C(F)Cc1cccs1 | CC1=CC[C@@]2(CC(=O)F)SC=C[C@H]2C1 | 31.4
O=C(O)CCC(=O)F.c1cc[nH]c1 | O=C(O)CC[C@@]1(F)O[C@@H]2C=C[C@H]1N2 | 35.3
C=CC(=C)OC.CCC(=O)F | CCC1(F)CC=C(OC)CO1 | 38.6
O=C(F)Cc1ccc(Cl)cc1.c1ccoc1 | O=C(F)CC1=C[C@@H]2C(Cl)=C[C@H]1[C@@H]1OC=C[C@@H]12 | 40.7